Isomers by computed energy, kJ/mol (gas phase, electronic energies; best shapes found; from a machine-learned potential)

isomer,energy
N/N=C/C/C([SiH3])=C(\S)Cl,0
[SiH3]NN1CC/C1=C(/S)Cl,18 ± 3
N=NCC/C([SiH3])=C(\S)Cl,24 ± 3
NN1CCC1([SiH3])C(=S)Cl,58 ± 3

isomer,energy
NC(=O)P,0
N=C(O)P,48 ± 1
NC(O)=P,54 ± 1

isomer,energy
Cc1nc(C2CCC2)cn1C,0
C=CC(C)c1c[n+](C)[c-]n1C,127 ± 3
Cn1[c-][n+](C)cc1C1CCC1,144 ± 3
CN[C]N(C)C=C=C1CCC1,342 ± 3

isomer,energy
C/C=C(\N=C\O)C(C)[SiH2]C,0
C=C/C(=N\CO)C(C)[SiH2]C,55 ± 3
C=N/C(=C\CO)C(C)[SiH2]C,76 ± 3

isomer,energy
CC1=C[C@H](S)[C@](C)(N)O1,0
C[C@@H]1O[C@@](C)(N)[C@H]2S[C@@H]12,13 ± 3
C[C@H]1C=C(S)[C@](C)(N)O1,15 ± 3
C[C@@H]1O[C@@](C)(N)C=C1S,21 ± 3
CC(=N)[C@H]1S[C@H]1[C@H](C)O,54 ± 3
C=C[C@@H]1S[C@@H]1[C@](C)(N)O,76 ± 3

isomer,energy
Cc1cc(C)oc(=O)c1,0
CC1=C=C(C)OC(=O)C1,229 ± 2
CC1=C2[C@@H](C(=O)O1)[C@@H]2C,242 ± 2
CC1=C=C(C)OC(O)=C1,278 ± 2